Substituent effects on [R]C1=CC(=O)C=CC1=O with ozone (addition), calculated (gas phase, no zero-point energy; relative to separate molecules; lowest routes found)

R = methoxymethyl: COCC1=CC(=O)C=CC1=O.O=[O+][O-] → COCC1=CC(=O)C=C(OOO)C1=O

| R | barrier (kJ/mol) | reaction energy (kJ/mol) |
|---|---|---|
| methoxymethyl | 159 ± 9 | -188 ± 2 |
| trifluoromethoxy | 160 ± 10 | -183 ± 5 |
| phenyl | 149 ± 9 | -193 ± 3 |
| isopropyl | 151 ± 9 | -187 ± 2 |
| difluoromethyl | 153 ± 10 | -190 ± 4 |